Calculated reactions (gas phase, electronic energies; machine-learned potential, ±0.8 kcal/mol)

NC/C=C1\OCCSC1C=O
- C=CSC(C=O)C(=O)CCN: activation energy 53.6 kcal/mol